Loss of hydrogen bromide, calculated barrier and reaction energy (gas phase, electronic energies; products apart; closed-shell steps only; ±0.6 kcal/mol)

(barrier, reaction energy; kcal/mol)
CCOC(C)(S)Br | Br.CCOC(C)=S | 23 | +4
CCC(C)(S)OCC(=N)Br | Br.CCC1(C)OCC(=N)S1 | 31 | -3
OSC(Br)(CS)OCF | Br.OS/C(=C/S)OCF | 37 | +20
CC=C=C(Br)C(C)=C=O | Br.C=CC#CC(C)=C=O | 39 | +18
C=C(CCN)OC(C)Br | Br.C=COC(=C)CCN | 40 | +24
OSC(Br)(CS)OCF | Br.OS/C(=C\S)OCF | 40 | +22
C=C=NC(=O)Br | Br.C#CN=C=O | 41 | +19
CC#C/C(CBr)=N/O | Br.C=C(C#CC)N=O | 45 | +32
O/N=C(\CBr)C(F)(F)F | Br.C=C(N=O)C(F)(F)F | 46 | +34
O/N=C(\Br)CC1CCC1 | Br.ON=C=CC1CCC1 | 62 | +37